Lowest calculated barriers found (gas phase, no zero-point energy; products apart; machine-learned potential, ±0.6 kcal/mol)

OCC1CCN=C[SiH2]1

| product | barrier (kcal/mol) | reaction energy (kcal/mol) | kind |
|---|---|---|---|
| C1C[C@@H]2CO[C@H](N1)[SiH2]2 | 50.0 | 1.5 |  |
| C=NCCC1C[OH+][SiH-]1 | 55.1 | 42.0 |  |
| OCC1CCN[C][SiH2]1 | 80.3 | 34.2 | [1,2] hydrogen shift |
| C1CN2C[SiH2]C1CO2 | 87.7 | 29.7 |  |
| C1=NCCC[SiH2]1.C=O | 89.3 | 18.7 | loss of formaldehyde |